Calculated reactions, lowest barriers found (gas phase, electronic energies; relative to separate molecules)

C/C(N)=C(/C)C(O)=C=NS
→ C=C(N)/C(C)=C(O)\C=N\S: Ea = 17.9 ± 0.7 kcal/mol; reaction energy -20.9 ± 0.7 kcal/mol
→ C/C(N)=C(/C)C(O)C#[N+][S-]: Ea = 37.7 ± 0.7 kcal/mol; reaction energy -8.8 ± 0.7 kcal/mol
→ C/C(N)=C(C)\C(O)=C/N=S: Ea = 40.1 ± 0.7 kcal/mol; reaction energy -11.1 ± 2.1 kcal/mol


CC1=CC1CS.CN1CC1=O
→ CC1=C(CS)[C@H]1[C@@]1(O)CN1C: Ea = 25.4 ± 0.8 kcal/mol; reaction energy -22.2 ± 0.8 kcal/mol
→ C=C1[C@H](CS)[C@H]1[C@]1(O)CN1C: Ea = 27.5 ± 0.8 kcal/mol; reaction energy -29.7 ± 0.8 kcal/mol
→ CC1=C(CS)[C@H]1O[C@@H]1CN1C: Ea = 37.8 ± 0.8 kcal/mol; reaction energy -15.6 ± 0.8 kcal/mol